Computed reactions and their energies (gas phase, no zero-point energy; reactants and products apart; closed-shell steps only)

CC1=C(C(F)S)CC1=C=S
* CC1=C(C=S)CC1=C=S.F, energy change 3.8 ± 0.7 kcal/mol
* CC1=C([C]S)CC1=C=S.F, energy change 49.5 ± 0.7 kcal/mol
* C=C1C(=C=S)C/C1=C\F.S, energy change 22.4 ± 0.7 kcal/mol
* CC1=C(C=S)C/C1=C(/F)S, energy change -7.4 ± 0.7 kcal/mol
* CC1=C(C(F)S)C=C1C=S, energy change 23.5 ± 0.7 kcal/mol

C=CO/C=C(/Br)C(=O)C(C)=O
* CC(=O)C1=C(Br)[C@H]2O[C@H]2CO1, energy change 1.1 ± 0.8 kcal/mol
* CC(=O)C(=O)/C(Br)=C\CC=O, energy change -17.7 ± 0.8 kcal/mol
* C#C.CC(=O)C(=O)C(Br)C=O, energy change 22.7 ± 0.8 kcal/mol
* C=CO/C=C(/Br)C(=O)C(=C)O, energy change 4.6 ± 0.8 kcal/mol

C=C(Br)C(=O)S.C=C(Cl)C(C)Cl
* C[C@H](Cl)[C@]1(Cl)COC(S)=C(Br)C1, energy change -22.7 ± 0.8 kcal/mol
* C[C@H](Cl)[C@@]1(Cl)COC(S)=C(Br)C1, energy change -21.7 ± 0.8 kcal/mol
* C/C(Cl)=C(/Cl)CC(C)(Br)C(=O)S, energy change -26.7 ± 0.8 kcal/mol
* C=C(Br)C(=S)OC[C@H](Cl)[C@H](C)Cl, energy change -13.0 ± 0.8 kcal/mol
* C=C(Br)C(=O)S[C@](C)(Cl)[C@@H](C)Cl, energy change -23.1 ± 0.8 kcal/mol

CO/C(NO)=C(/C)N
* C=C(N)C(=N)OC.O, energy change -37.3 ± 0.6 kcal/mol
* COC(=N)C(C)(N)O, energy change -52.8 ± 0.6 kcal/mol

BC[C@H]1C=N[C@@H](OC)CC1
* BCC1CCC=NC1.C=O, energy change 14.0 ± 0.7 kcal/mol

C=C(F)SC(=C)C1(Cl)CO1
* C=C(F)SC1=C(Cl)COC1, energy change -20.1 ± 0.7 kcal/mol
* C#CC1(Cl)CO1.CC(F)=S, energy change 28.1 ± 0.7 kcal/mol
* C#CF.CC(=S)C1(Cl)CO1, energy change 48.5 ± 0.7 kcal/mol

C[C@H]1[C@@H]2CC[C@@H]2C(=O)N1S
* CC1C2CCC2C(=O)[NH+]1[S-], energy change 24.1 ± 0.7 kcal/mol
* CC1=[N+]([S-])C(=O)[C@H]2CC[C@@H]12.[H][H], energy change 38.4 ± 0.7 kcal/mol
* C=C[C@@H]1CC[C@@H]1/C(O)=N/S, energy change 27.3 ± 0.7 kcal/mol
* C=CC(=O)N(S)C(C)C=C, energy change 20.1 ± 0.7 kcal/mol

C=C(S)CONC
* C[N-]OCC(C)=[SH+], energy change 40.6 ± 2.1 kcal/mol
* CNOCC(C)=S, energy change -1.8 ± 0.5 kcal/mol
* C=C(S)CO.C=N, energy change -16.8 ± 0.5 kcal/mol
* C=C(S)[CH-]O[NH2+]C, energy change 59.8 ± 0.5 kcal/mol